Computed reactions and their energies (electronic energies, gas phase; products apart; closed-shell steps only; from a machine-learned potential, ±0.02 eV)

Start: O=c1occ(CF)o1
* O=C=CCF.O=C=O, reaction energy -0.27 eV  (loss of carbon dioxide)
* C=C1OC(=O)OC1F, reaction energy -0.25 eV  ([1,3] shift of a group)
* O=C1O[C]C(CF)O1, reaction energy +1.96 eV  ([1,2] hydrogen shift)

Start: C=C(CON)OC#CC#CC
* C#CCON.CC#CC=C=O, reaction energy +0.22 eV